Isomers by computed energy, kcal/mol (gas phase, electronic energies; best shapes found; from a machine-learned potential, ±0.6 kcal/mol)

isomer,energy
C[C@H]1C=NO[C@H]1/C=N\O,0.0
C[C@H]1C=NO[C@H]1/C=N/O,1.0
C[C@H]1C=NO[C@H]1CN=O,16.8
CC(/C=N\O)/C=C/N=O,23.9
C/C(=C/N=O)CCN=O,37.2
C[C@H]1[C]NO[C@H]1CN=O,50.3

---

isomer,energy
BOC(C)CC=C,0.0
BOCCCC=C,4.0
[BH3-]/[O+]=C/CCC=C,42.8
[BH3-][O+]1CC1CC=C,62.8

---

isomer,energy
O[C@H]1OC[C@H](C=S)S[C@H]1S,0.0
O=C[C@H](S)S[C@@H](C=S)CO,10.9
OC1OCC(C=S)[SH+]C1[S-],38.7

---

isomer,energy
C=C1CCC(S)=C1SC,0.0
C=C1CCC(=S)C1SC,5.7
C=C1CSC(=C)C1SC,7.7
CS[C@H]1C(=S)[C@H]2C[C@@]12C,29.1